Calculated reaction energies (gas phase, no zero-point energy; reactants and products apart; ±3 kJ/mol)

F[CH:2](/C=N\[NH2:1])[F:3]>>F/[CH:2]=C\N=[NH:1].[FH:3]
broken N1–H4, C2–F3; formed F3–H4
energy change +95 kJ/mol

N/[N:2]=[CH:1]\C(F)F>>N[NH:2][C:1]C(F)F
broken C1–H3; formed N2–H3
energy change +144 kJ/mol

---

C[C:3](C(F)[NH2:5])=[O:4].OCN[CH:2]=[CH2:1]>>C[C@@:3]1([OH:4])[C@H](F)[NH:5][CH2:1][C@@H:2]1NCO
broken N5–H6; formed C1–N5, C2–C3, O4–H6
energy change -88 kJ/mol

---

C=C[C@H]1[C@@H](C)[C@H]([C:1](=[NH:2])[Cl:3])[C@H]1C>>C=C[C@H]1[C@@H](C)[C@H]([C:1]#[N:2])[C@H]1C.[ClH:3]
broken C1–Cl3, N2–H4; formed Cl3–H4
energy change +18 kJ/mol

C[C@H]1[C@H](C(=N)Cl)[C@@H:3]([CH3:4])[C@H:2]1C=[CH2:1]>>C[C@@H]([C@H](C(=N)Cl)[CH:3]=[CH2:4])/[CH:2]=C/[CH3:1]
broken C2–C3, C4–H5; formed C1–H5
energy change +1 kJ/mol

C[C@H]1[C@@H:2](C=[CH2:1])[C@@H:4](C)[C@@H:3]1C(=N)Cl>>CC(/[CH:2]=C\[CH3:1])/[C:3](C(=N)Cl)=[CH:4]/C
broken C2–C4, C3–H5; formed C1–H5
energy change +3 kJ/mol

C=C[C@H:1]1[C@@H:2](C)[C@H:3](C(=N)Cl)[C@H:4]1C>>C/[CH:4]=[CH:3]/C(=N)Cl.C=C/[CH:1]=[CH:2]\C
broken C1–C4, C2–C3
energy change +74 kJ/mol

C=C[C@H]1[C@@H](C)[C@H:1]([C:2](Cl)=[NH:3])[C@H]1C>>C=C[C@H]1[C@@H](C)[CH2:1][C@H]1C.Cl[C:2]#[N:3]
broken C1–C2, N3–H4; formed C1–H4
energy change +115 kJ/mol